Calculated reactions, lowest barriers found (electronic energies, gas phase; reactants and products apart; closed-shell steps only)

Start: NC1(F)OC1=O

| product | barrier (kJ/mol) | reaction energy (kJ/mol) | kind |
|---|---|---|---|
| [NH2+]=C(F)C(=O)[O-] | 3 ± 2 | -25 ± 2 | ring opening |
| NC(=O)F.[C-]#[O+] | 65 ± 2 | -157 ± 2 | retro-[2+1] cycloaddition |

---

Start: NCCSC=S.O=C1CNNS1

| product | barrier (kJ/mol) | reaction energy (kJ/mol) | kind |
|---|---|---|---|
| NCCSC(S)N1NCC(=O)S1 | 114 ± 4 | -32 ± 4 | addition |
| NCCSC(S)N1CC(=O)SN1 | 122 ± 4 | -29 ± 4 | addition |

---

Start: CCC(CS)CC(N)=O

| product | barrier (kJ/mol) | reaction energy (kJ/mol) | kind |
|---|---|---|---|
| CCC(CS)CC(=N)O | 203 ± 3 | 50 ± 3 | [1,3] hydrogen shift |
| CCC(/C=C(/N)O)CS | 296 ± 3 | 94 ± 3 | [1,3] hydrogen shift |
| N[C@]1(O)CC[C@H](CS)C1 | 344 ± 3 | 42 ± 3 |  |
| CCC(C)CSC(N)=O | 361 ± 3 | -16 ± 3 |  |
| CCC(C)CS.N=C=O | 361 ± 3 | 70 ± 3 | loss of isocyanic acid |
| CCC1CSC1.N[C]O | 439 ± 3 | 265 ± 3 |  |

---

Start: CCN1C=C1C

| product | barrier (kJ/mol) | reaction energy (kJ/mol) | kind |
|---|---|---|---|
| C=C.CC1C=N1 | 152 ± 2 | -25 ± 2 | loss of ethylene |
| C/C=[N+]1\C[C-]1C | 214 ± 2 | 18 ± 2 | [1,3] hydrogen shift |
| C/C=[N+]1/[CH-]C1C | 219 ± 2 | 18 ± 2 | [1,3] hydrogen shift |

---

Start: CCC(=O)C(C)Br

| product | barrier (kJ/mol) | reaction energy (kJ/mol) | kind |
|---|---|---|---|
| Br.C=CC(=O)CC | 239 ± 2 | 87 ± 2 | loss of hydrogen bromide |
| CC/C(O)=C(/C)Br | 291 ± 2 | 51 ± 2 | [1,3] hydrogen shift |
| CCC(C)C(=O)Br | 293 ± 2 | -22 ± 2 |  |
| CCC(=O)CCBr | 301 ± 2 | 1 ± 2 |  |
| C/C=C(\O)C(C)Br | 312 ± 2 | 37 ± 2 | [1,3] hydrogen shift |
| CC=C=O.CCBr | 370 ± 2 | 122 ± 2 |  |

---

Start: CCC/C(=N/CC)C1CC1

| product | barrier (kJ/mol) | reaction energy (kJ/mol) | kind |
|---|---|---|---|
| C=C.C=C(NCC)C1CC1 | 239 ± 3 | 115 ± 3 | loss of ethylene |
| C/C=C/C(CCC)=N\CC | 258 ± 9 | -41 ± 3 |  |

---

Start: NCC1CCCSC1=S

| product | barrier (kJ/mol) | reaction energy (kJ/mol) | kind |
|---|---|---|---|
| C=N.SC1=CCCCS1 | 157 ± 3 | 115 ± 3 |  |
| NCC1=C(S)SCCC1 | 238 ± 3 | 17 ± 3 | [1,3] hydrogen shift |
| C=CCC(CN)C(=S)S | 256 ± 3 | 78 ± 3 |  |
| NCC(C=S)CCC=S | 295 ± 3 | 114 ± 3 |  |
| NCC(=C=S)CCCS | 295 ± 3 | 114 ± 3 |  |

---

Start: CCCOCC(C)CO

| product | barrier (kJ/mol) | reaction energy (kJ/mol) | kind |
|---|---|---|---|
| C=C(C)COCCC.O | 310 ± 2 | 52 ± 2 | loss of water |
| C=C(C)CO.CCCO | 317 ± 2 | 73 ± 2 |  |
| CC(C=O)CO.CCC | 391 ± 8 | 17 ± 2 |  |
| C=O.CCCOCCC | 403 ± 2 | 90 ± 2 | loss of formaldehyde |
| CCCOC(C)(C)CO | 419 ± 2 | -12 ± 2 |  |

---

Start: FC12[BH-]3C(CP1Cl)[S+]32

| product | barrier (kJ/mol) | reaction energy (kJ/mol) | kind |
|---|---|---|---|
| F[C@]12SB[C@H]1CP2Cl | 125 ± 2 | 12 ± 2 |  |

---

Start: NC1CC(=S)CN1

| product | barrier (kJ/mol) | reaction energy (kJ/mol) | kind |
|---|---|---|---|
| C=C(S)C/N=C/N | 144 ± 2 | 23 ± 2 |  |
| N=CCC(=S)CN | 237 ± 2 | 46 ± 2 |  |
| N.S=C1CC=NC1 | 241 ± 2 | 43 ± 2 | loss of ammonia |
| N[C@H]1C[C@]2(S)CN12 | 295 ± 2 | 131 ± 2 |  |

---

Start: CC1(Cl)CN=C1O

| product | barrier (kJ/mol) | reaction energy (kJ/mol) | kind |
|---|---|---|---|
| C=N/C(O)=C(\C)Cl | 161 ± 2 | 4 ± 2 | ring opening |
| CC1(Cl)CNC1=O | 206 ± 2 | -64 ± 2 | [1,3] hydrogen shift |
| C=C1CN=C1O.Cl | 253 ± 2 | 87 ± 2 | loss of hydrogen chloride |
| CC(Cl)CN=C=O | 313 ± 2 | -104 ± 2 |  |

---

Start: O=CC(=O)F.SC1=COPC1

| product | barrier (kJ/mol) | reaction energy (kJ/mol) | kind |
|---|---|---|---|
| O=C[C@H]1OPC[C@]1(F)S.[C-]#[O+] | 235 ± 3 | -41 ± 3 |  |